[3,3] sigmatropic shift, calculated reaction energy (gas phase, electronic energies; closed-shell steps only; machine-learned potential, ±0.7 kcal/mol)

(reaction energy; kcal/mol)
- C/C=C(/C)C(=O)C(Br)=C=S → CC(=C=O)C(C)SC#CBr: +26.1
- CCN=C=C(N)N(C)C#CS → CCN(C#CN)C(S)=C=NC: +2.5
- C=C(C)/C(=N/C(N)=O)SC#N → CC(=C=NC(N)=O)CN=C=S: +9.3
- CC1=NN(C=S)CN=CC1=O → C=N[C@H]1C(=O)[C@@]1(C)/N=N/C=S: +57.6
- OSC#CC1=NOC1C#CF → OSC1=C=C=NOC=C=C1F: -2.1
- C/C=N/OON=O → CC(N=O)ON=O: -38.9
- N=C1CC(=O)N=C1F → C=C1NC1(F)N=C=O: +35.6
- C=C(C)CO/N=C(\N)[SiH3] → C=C(C)CC(N)([SiH3])N=O: +13.5
- C=C=C(C=C)C(C=C)NC → C=CC#CCC/C=C/NC: -6.4
- C/C=C(/C)C1(SC#N)CO1 → C/C(=C1\CO1)C(C)N=C=S: +2.6
- CC(=O)OC1CC(N)=N1 → CC(=O)OC1(N)CC=N1: +10.5
- C#CC([SiH3])(S)N(C=O)OC → CO/N=C\OC=C=C([SiH3])S: +8.8